Isomers by computed energy, kcal/mol (gas phase, no zero-point energy; best shapes found; from a machine-learned potential, ±0.6 kcal/mol)

| isomer | energy |
|---|---|
| CS(=O)(=O)C(=O)C=C=N | 0.0 |
| CS(=O)(=O)c1ccno1 | 8.7 |
| O=S1(=O)CC12CC=NO2 | 45.1 |
| C=S(=O)(O)c1ccno1 | 54.8 |

| isomer | energy |
|---|---|
| C=CC1=NOC(=O)C1 | 0.0 |
| C=Cc1cc(O)on1 | 6.0 |
| C=C/C(C=C=O)=N/O | 27.3 |
| C=CC(C=C=O)N=O | 53.1 |

| isomer | energy |
|---|---|
| FC/N=C/CP | 0.0 |
| FC/N=C\CP | 5.5 |
| FCNCC=P | 5.9 |
| C=NCC(F)P | 9.7 |
| FCN1CC1P | 19.2 |
| C=[N+]([CH-]P)CF | 41.0 |

| isomer | energy |
|---|---|
| COC1(F)C=CC=C1 | 0.0 |
| COC1=C(F)C=CC1 | 1.1 |
| COC1=CC=CC1F | 2.0 |
| COC1C=CC=C1F | 7.8 |

| isomer | energy |
|---|---|
| C[C@H](C=O)[C@H](S)C#N | 0.0 |
| CC(=O)/C=N\C=C\S | 16.2 |
| CCC(=O)N=C=CS | 16.4 |
| C[C@@H]1O[C@H]1/N=C/C=S | 33.7 |
| C=CC(O)N=C=CS | 37.6 |
| CC(O)/C=N\C#CS | 44.0 |
| C[C@@H]1O[C@H]1N=C=CS | 45.4 |
| CC(O)C=[N+]=C=C[S-] | 48.1 |

| isomer | energy |
|---|---|
| O/N=C/CC=S | 0.0 |
| C/C(=C/S)N=O | 6.5 |
| O/N=C1\CC1S | 20.9 |

| isomer | energy |
|---|---|
| C=C1C=C(C)C(=S)C1N | 0.0 |
| C=C1C=C(C)C(N)C1=S | 4.3 |
| CC(=C=S)/C=C(/C)C=N | 24.6 |

| isomer | energy |
|---|---|
| CCCC(N)=O | 0.0 |
| CCCC(=N)O | 11.2 |
| CC/C=C(/N)O | 24.4 |
| NC1(O)CCC1 | 29.9 |
| C[C@@H]1C[C@@]1(N)O | 35.2 |

| isomer | energy |
|---|---|
| C=C/N=C1/CC(N)CC1=C | 0.0 |
| C#C/C(CC(C)N)=N\C=C | 27.4 |
| C#C[C@@]1(/N=C/C)C[C@]1(C)N | 32.3 |
| CC(N)CC1=C=CCC=N1 | 37.5 |
| C=C=NC(=C=C)CC(C)N | 37.7 |
| C=C1C=C=C(CC(C)N)N1 | 37.9 |

| isomer | energy |
|---|---|
| N/C(F)=N/C(=O)C=S | 0.0 |
| NC(F)/N=C1\SC1=O | 20.6 |
| NC(F)/N=C1/OC1=S | 39.4 |